Isomers by computed energy, kJ/mol (gas phase, no zero-point energy; best shapes found)

O=C[C@H]1CC[C@@H]2[C@H](F)[C@@]21Cl < C=C(C=O)/C(=C\C)C(F)Cl < O/C=C1\CC[C@@H]2[C@H](F)[C@]12Cl < C=CC(F)/C(Cl)=C(\C)C=O < C=C(C=O)[C@]1(Cl)[C@H](C)[C@@H]1F
0, 7 ± 3, 24 ± 3, 27 ± 3, 59 ± 3

O=NOCS(=O)(=O)Cl < O=[N+]([O-])CS(=O)(=O)Cl < O=[N+]([O-])S(=O)(=O)CCl < O=S(=O)(Cl)/C=[N+](\[O-])O < O=S(=O)(Cl)/C=[N+](/[O-])O
0, 24 ± 2, 57 ± 2, 72 ± 2, 73 ± 2

C=C(C=O)NC=O < C=CC(=N)OC=O < N=C(C=O)CC=O < N=C1CC1OC=O
0, 41 ± 2, 69 ± 2, 164 ± 2

C/C=C\C=C\OO < C=C/C=C/COO < C=CCC1COO1 < OOCC1C=CC1
0, 12 ± 1, 50 ± 1, 56 ± 1

ONc1cc(S)on1 < ONc1cc(=S)o[nH]1 < [O-]NC1=[NH+]OC(=S)C1 < N=C(/C=C1\OS1)NO < O/N=C(\C=C=S)NO < ONC1(C=C=S)NO1
0, 27 ± 2, 90 ± 2, 92 ± 2, 108 ± 2, 187 ± 2

CN1CNCB1O < C=NCB(O)NC < CNCN(C)B=O < CN1C=[NH+]C[BH-]1O < C=NCN(C)BO < C=[NH+]C/[B-](O)=N\C
0, 15 ± 2, 61 ± 2, 62 ± 2, 70 ± 2, 264 ± 2